Calculated reactions (gas phase, no zero-point energy; closed-shell steps only)

**BC1CC(Cl)=C1Cl**
  B/C=C(/Cl)C(=C)Cl   Ea = 15 ± 1 kcal/mol  (ring opening)
  BC1(Cl)CC=C1Cl   Ea = 20 ± 1 kcal/mol  ([1,3] shift of a group)

**NC1(Cl)CNCCC1=S**
  N[C@]12CNCC[C@@]1(Cl)S2   Ea = 25 ± 1 kcal/mol
  NC1(Cl)C[NH2+]CC=C1[S-]   Ea = 59 ± 1 kcal/mol  (hydrogen shift)
  N=C(Cl)CNCCC=S   Ea = 76 ± 2 kcal/mol

**CC1=NOCC(C)(O)O1**
  CC(=O)CONC(C)=O   Ea = 40 ± 1 kcal/mol
  CC(=O)CO/N=C(/C)O   Ea = 49 ± 1 kcal/mol
  C=C(O)CO/N=C(/C)O   Ea = 56 ± 1 kcal/mol
  C=C(O)CONC(C)=O   Ea = 59 ± 1 kcal/mol
  CC(=N)OC(C)(O)C=O   Ea = 60 ± 2 kcal/mol
  C=C(C)O.CC(=O)N=O   Ea = 62 ± 1 kcal/mol  (retro-[4+2] cycloaddition)
  C=C1NOCC(C)(O)O1   Ea = 72 ± 1 kcal/mol  ([1,3] hydrogen shift)
  CO/N=C(/C)OC(C)=O   Ea = 95 ± 1 kcal/mol